Calculated reaction energies (gas phase, no zero-point energy; products apart, ions in contact; closed-shell steps only; from a machine-learned potential, ±0.03 eV)

reactant: CCC(=O)NO
product: CC/C(O)=N\O
reaction energy: 0.25 eV

reactant: CCC(=O)NO
product: C/C=C(\O)NO
reaction energy: 0.97 eV

reactant: CCC(=O)NO
product: CC.O=C=NO
reaction energy: 1.29 eV

---

reactant: C=C(C)SC(C)CN
product: C=CCN.CC(C)=S
reaction energy: 0.90 eV

reactant: C=C(C)SC(C)CN
product: C/C=C\N.CC(C)=S
reaction energy: 0.62 eV

reactant: C=C(C)SC(C)CN
product: CC1CNC(C)(C)S1
reaction energy: -0.77 eV

reactant: C=C(C)SC(C)CN
product: C/C=C/N.C=C(C)S
reaction energy: 0.83 eV

reactant: C=C(C)SC(C)CN
product: C=C(C)S.C=CCN
reaction energy: 1.09 eV

reactant: C=C(C)SC(C)CN
product: C=C(C)SCC.C=N
reaction energy: 0.96 eV

---

reactant: C[C@@H](Cl)[C@H]1COCCN1
product: CC1C2COCC[NH+]12.[Cl-]
reaction energy: 2.09 eV

reactant: C[C@@H](Cl)[C@H]1COCCN1
product: C=CC1COCCN1.Cl
reaction energy: 1.02 eV

reactant: C[C@@H](Cl)[C@H]1COCCN1
product: C[C@@H](Cl)[C@H]1CO[CH-]C[NH2+]1
reaction energy: 3.10 eV

reactant: C[C@@H](Cl)[C@H]1COCCN1
product: C=C(NCCO)C(C)Cl
reaction energy: 0.28 eV

reactant: C[C@@H](Cl)[C@H]1COCCN1
product: C=CN[C@H](CO)[C@@H](C)Cl
reaction energy: 0.31 eV

reactant: C[C@@H](Cl)[C@H]1COCCN1
product: CCN[C@H](C=O)[C@@H](C)Cl
reaction energy: 0.05 eV

---

reactant: C[C@@H]1O[C@@H]2O[C@@H](O)OC1=C2Br
product: CC1OC=C(Br)C1=O.O=CO
reaction energy: -2.95 eV

reactant: C[C@@H]1O[C@@H]2O[C@@H](O)OC1=C2Br
product: C[C@@H]1O[C@H](O)C(Br)=C1OC=O
reaction energy: -2.80 eV

---

reactant: C[Si@@H](CP)CC(=O)[C@@H](O)S
product: C[SiH](CP)CC(=O)C=S.O
reaction energy: 0.68 eV

reactant: C[Si@@H](CP)CC(=O)[C@@H](O)S
product: C[Si@@]1(CP)CC(=O)[C@H](S)O1.[H][H]
reaction energy: -0.33 eV

reactant: C[Si@@H](CP)CC(=O)[C@@H](O)S
product: C[SiH](CP)CC(=O)C=O.S
reaction energy: 0.74 eV

reactant: C[Si@@H](CP)CC(=O)[C@@H](O)S
product: C[Si@H]1CP[C@](O)([C@@H](O)S)C1
reaction energy: -0.23 eV

reactant: C[Si@@H](CP)CC(=O)[C@@H](O)S
product: C[SiH](CP)C/C(O)=C(\O)S
reaction energy: 0.46 eV

---

reactant: O=C(CC(F)F)NO
product: O/N=C(/O)CC(F)F
reaction energy: 0.24 eV

reactant: O=C(CC(F)F)NO
product: ON/C(O)=C\C(F)F
reaction energy: 0.99 eV

reactant: O=C(CC(F)F)NO
product: F.O=C(/C=C\F)NO
reaction energy: 0.92 eV

reactant: O=C(CC(F)F)NO
product: CC(F)F.O=C=NO
reaction energy: 1.17 eV